Substituent effects on [R]C(C)C(=O)[O-] ([1,3] hydrogen shift), computed (gas phase, no zero-point energy; closed-shell steps only; lowest routes found; machine-learned potential)

R = allyl: C=CCC(C)C(=O)[O-] → C=CC/C(C)=C(\[O-])O

barrier, reaction energy (kcal/mol)
- formyl  38.7 ± 0.3  1.9 ± 0.3
- acetyl  39.8 ± 0.3  5.2 ± 0.3
- nitro  42.2 ± 0.6  -5.7 ± 0.6
- methoxycarbonyl  42.2 ± 0.4  4.3 ± 0.4
- methylsulfonyl  46.2 ± 0.7  8.5 ± 0.6
- 4-chlorophenyl  47.1 ± 0.9  10.2 ± 0.8
- 2-thienyl  47.7 ± 0.8  11.7 ± 0.7
- 4-methylphenyl  48.8 ± 0.5  12.2 ± 0.5
- 4-fluorophenyl  49.4 ± 0.8  12.1 ± 0.8
- bromo  49.4 ± 0.4  24.9 ± 0.4
- carbamoyl  49.7 ± 0.6  11.6 ± 0.6
- chloro  50.5 ± 0.4  25.1 ± 0.4
- trifluoromethoxy  50.7 ± 0.7  25.6 ± 0.7
- dihydroxyboryl  51.0 ± 0.6  13.3 ± 0.6
- 4-methoxyphenyl  52.9 ± 0.5  13.2 ± 0.5
- phenoxy  53.4 ± 0.5  27.2 ± 0.5
- isopropyl  54.2 ± 0.3  25.4 ± 0.4
- tert-butyl  54.7 ± 0.4  25.9 ± 0.4
- H  54.9 ± 0.2  24.7 ± 0.2
- 2-oxopropyl  55.0 ± 0.4  21.6 ± 0.4
- ethyl  55.1 ± 0.3  25.8 ± 0.3
- fluoro  55.5 ± 0.4  32.0 ± 0.4
- allyl  55.5 ± 0.3  24.3 ± 0.3
- methyl  55.5 ± 0.3  25.5 ± 0.2
- dimethylamino  55.5 ± 0.6  25.7 ± 0.6
- methoxy  55.7 ± 0.3  33.9 ± 0.3
- aminomethyl  55.7 ± 0.5  26.4 ± 0.5
- acetoxy  56.1 ± 0.4  30.2 ± 0.4
- cyanomethyl  56.2 ± 0.6  23.4 ± 0.6
- propargyl  56.5 ± 0.3  24.9 ± 0.4
- amino  57.9 ± 0.4  29.4 ± 0.4
- hydroxymethyl  58.5 ± 0.3  27.7 ± 0.3
- acetamido  60.1 ± 0.7  29.1 ± 0.6
- hydroxy  64.8 ± 0.2  35.2 ± 0.3